Computed reactant, transition state and product (electronic energies, gas phase; ±0.6 kcal/mol)

CC#C/C=C/C=C/Br → CC#C[C@@H]1C=C[C@H]1Br (ring closure (ring of 4))

Start (Å)
C -0.306 0.080 -0.414
C 0.909 0.006 -0.988
C 1.246 0.605 -2.278
C 0.721 1.753 -2.707
C -0.599 -0.470 0.865
C -0.868 -0.924 1.952
C -1.176 -1.470 3.268
Br 1.135 2.481 -4.391
H -1.118 0.565 -0.943
H 1.694 -0.541 -0.480
H 1.977 0.096 -2.893
H 0.039 2.357 -2.130
H -0.400 -1.205 3.984
H -2.125 -1.081 3.633
H -1.245 -2.555 3.228

Saddle point (Å), 36 kcal/mol above the start
C -0.070 -0.397 -0.817
C 1.277 -0.795 -1.114
C 1.714 0.088 -2.064
C 0.826 1.187 -1.917
C -0.614 -0.424 0.497
C -1.056 -0.401 1.624
C -1.599 -0.389 2.977
Br 0.266 2.196 -3.428
H -0.780 -0.420 -1.631
H 1.827 -1.569 -0.597
H 2.505 -0.000 -2.796
H 0.815 1.787 -1.023
H -0.874 0.009 3.683
H -2.496 0.224 3.022
H -1.862 -1.398 3.290

Product (Å), 9 kcal/mol from the start
C -0.111 -0.344 -1.021
C 1.198 -1.081 -1.266
C 1.819 -0.028 -1.812
C 0.668 0.900 -1.573
C -0.597 -0.255 0.347
C -0.977 -0.169 1.489
C -1.456 -0.063 2.863
Br -0.095 1.738 -3.155
H -0.908 -0.639 -1.702
H 1.489 -2.096 -1.042
H 2.791 0.141 -2.245
H 0.814 1.698 -0.853
H -0.689 0.357 3.510
H -2.334 0.579 2.914
H -1.729 -1.042 3.250

Bond lengths, start to saddle to product (Å; atoms in order): C1–C4 3.02, 2.13, 1.57


C/C=C/[N+](=O)[O-].[Cl-] → C/C=C\Cl.O=N[O-] (substitution at carbon)

Start (Å)
C -0.319 0.438 0.462
C 0.730 -0.326 0.169
N 1.853 -0.376 1.093
O 2.795 -1.090 0.769
O 1.823 0.278 2.135
C -1.506 0.544 -0.436
H -0.297 1.001 1.388
H 0.838 -0.938 -0.722
H -1.640 1.581 -0.749
H -2.409 0.255 0.109
H -1.384 -0.091 -1.314
Cl -0.204 -1.663 -2.841

Saddle point (Å), 45 kcal/mol above the start
C -0.341 0.214 0.085
C 0.592 -0.583 -0.385
N 1.907 -0.291 1.271
O 2.972 -0.915 1.209
O 1.654 0.440 2.240
C -1.666 0.587 -0.494
H -0.085 0.663 1.045
H 1.424 -1.194 -0.635
H -1.696 1.666 -0.660
H -2.452 0.352 0.227
H -1.849 0.066 -1.426
Cl -0.180 -1.393 -2.415

Product (Å), 16 kcal/mol from the start
C -0.400 0.078 -0.195
C 0.254 -0.776 -0.970
N 2.357 -0.369 1.517
O 3.469 -0.686 1.991
O 1.664 0.442 2.194
C -1.750 0.660 -0.455
H 0.139 0.357 0.712
H 1.231 -1.157 -0.717
H -1.693 1.749 -0.491
H -2.435 0.404 0.355
H -2.172 0.303 -1.392
Cl -0.382 -1.389 -2.487

Changing bonds at start, saddle and product (Å; atoms numbered as listed): C2–N3 1.46, 2.14, 3.28; C2–Cl12 3.42, 2.32, 1.76


C=C(C)[C@H](Cl)[C@@H]1CO1 → C=C(C)C(Cl)C(C)=O

Start (Å)
C -2.115 -0.187 0.266
C -0.940 -0.342 -0.344
C -0.490 -1.644 -0.933
C -0.007 0.829 -0.451
Cl 0.183 1.306 -2.182
C 1.357 0.565 0.113
C 1.617 0.829 1.526
O 2.088 1.718 0.509
H -2.806 -1.013 0.367
H -2.417 0.770 0.670
H 0.383 -2.035 -0.407
H -1.282 -2.388 -0.872
H -0.212 -1.515 -1.978
H -0.428 1.701 0.045
H 1.947 -0.184 -0.402
H 0.818 1.224 2.142
H 2.387 0.272 2.041

Saddle point (Å), 62 kcal/mol above the start
C -2.067 -0.324 0.229
C -0.861 -0.327 -0.342
C -0.210 -1.576 -0.851
C -0.107 0.963 -0.484
Cl 0.155 1.344 -2.214
C 1.272 0.969 0.219
C 1.215 0.524 1.626
O 2.021 2.053 0.020
H -2.628 -1.240 0.354
H -2.522 0.593 0.579
H 0.712 -1.798 -0.309
H -0.876 -2.428 -0.739
H 0.051 -1.472 -1.903
H -0.686 1.789 -0.080
H 1.890 0.161 -0.248
H 1.540 1.208 2.396
H 1.185 -0.532 1.855

Product (Å), -26 kcal/mol from the start
C -1.844 -0.832 0.122
C -0.732 -0.431 -0.497
C 0.162 -1.353 -1.267
C -0.313 1.013 -0.417
Cl -0.306 1.763 -2.031
C 1.060 1.150 0.251
C 1.113 0.653 1.674
O 2.025 1.590 -0.317
H -2.153 -1.868 0.097
H -2.472 -0.136 0.661
H 1.170 -1.364 -0.848
H -0.229 -2.366 -1.253
H 0.253 -1.022 -2.301
H -1.034 1.569 0.181
H 1.132 -0.438 1.669
H 2.017 1.025 2.146
H 0.233 0.956 2.238

Bond lengths, start to saddle to product (Å; atoms in order): C6–H15 1.08, 1.12, 2.13; C7–O8 1.43, 2.36, 2.38; C7–H15 2.20, 2.02, 1.09